Computed reactions and their energies (electronic energies, gas phase; closed-shell steps only; from a machine-learned potential)

product, reaction energy (kcal/mol)

# CCO/N=C1/CCC(O)=C1N
CCO/N=C1/CCC(O)C1=N	5.4 ± 0.8
CCONC1=CCC(O)=C1N	17.9 ± 0.8
CCO[N-]C1=CCC(O)C1=[NH2+]	39.6 ± 2.1
C/C=C(/O)C(N)=C=NOCC	41.1 ± 0.8